Lowest calculated barriers found (gas phase, no zero-point energy; reactants and products apart; ±3 kJ/mol)

reaction, reaction energy, barrier (kJ/mol)
CC(N)N=C=N.O[C@H]1C[C@@H](F)C1>>C[C@@H](N)/N=C(\N)O[C@H]1C[C@@H](F)C1,-117,154
CC1=NOC1=O.N=CC#CSN>>CC1=NOC12NC=C=C(SN)O2,+34,114
CC1=NOC1=O.N=CC#CSN>>CC1(C(=C=C=N)SN)NOC1=O,-96,116
CC1=NOC1=O.N=CC#CSN>>CC1=NOC1(O)C(=C=C=N)SN,-23,167
CC1=COC(C)(F)N1>>Cc1coc(C)n1.F,-17,117
CC1=COC(C)(F)N1>>C/C(F)=N/C(C)C=O,+23,291
CCB/C(C)=C\C=C\N>>CCB1[C@@H](C)C=C[C@@H]1N,-30,92
CCB/C(C)=C\C=C\N>>CCB/C(C)=C\CC=N,+25,281
C=CCC(=O)Cl.N=C1CNN1>>CC(CC(=O)Cl)NC1=NNC1,-105,127
C=CCC(=O)Cl.N=C1CNN1>>O=C(Cl)/C=C\CNC1CNN1,-21,194
C=CCC(=O)Cl.N=C1CNN1>>N=C1CNNC(CC(=O)Cl)C1,-168,251
C=CCC(=O)Cl.N=C1CNN1>>CC(CC(=O)Cl)/N=C1\CNN1,-100,254
N#COC1NCCO1>>C1=NCCO1.N=C=O,-60,9
N#COC1NCCO1>>O=C=NCCNC=O,-150,186
N#COC1NCCO1>>N#COCCNC=O,-42,228
N#COC1NCCO1>>N#CO/C=N\CCO,+56,310
N#COC1NCCO1>>N#CO/C=N/CCO,+51,312